Computed reactions and barriers (gas phase, electronic energies; products apart)

CC1=C(N)OC(=[S:1])[PH:2]C1>>CC1=C(N)OC([SH:1])=[P:2]C1
broken P2–H3; formed S1–H3
energy change 19 ± 3 kJ/mol; activation energy 158 ± 3 kJ/mol

CC1=C(N)[O:1][C:2](=S)[PH:3][CH2:4]1>>CC(C(N)=[O:1])=[CH2:4].S=[C:2]=[PH:3]
broken O1–C2, P3–C4
energy change 53 ± 3 kJ/mol; activation energy 158 ± 9 kJ/mol

C[C:1]1=C(N)[O:2][C:3](=S)[PH:4]C1>>C[CH:1](C[P:4]=[C:3]=S)C(N)=[O:2]
broken O2–C3, P4–H5; formed C1–H5
energy change -51 ± 3 kJ/mol; activation energy 161 ± 3 kJ/mol

C[C:1]1=C([NH2:2])O[C:3](=[S:4])PC1>>C[C@:1]12CP[C@@:3]1([SH:4])OC2=[NH:2]
broken N2–H5; formed C1–C3, S4–H5
energy change 60 ± 3 kJ/mol; activation energy 243 ± 3 kJ/mol

CC1=C(N)[O:1][C:2](=S)P[CH2:3]1>>C/C(C(N)=[O:1])=[CH:3]/P[CH:2]=S
broken O1–C2, C3–H4; formed C2–H4
energy change -24 ± 3 kJ/mol; activation energy 256 ± 3 kJ/mol